Computed reactant, transition state and product (electronic energies, gas phase; from a machine-learned potential, ±3 kJ/mol)

CC(=O)[O-].COCCC(=O)F → CC(=O)O.COC/C=C(/[O-])F (hydrogen transfer between molecules)

Reactant (Å):
C -1.114 -0.327 0.921
C -1.675 -0.377 2.295
O -2.691 -0.853 2.684
F -0.878 0.269 3.195
C 0.347 -0.690 0.850
O 0.513 -2.015 1.349
C 1.846 -2.431 1.232
H -1.704 -0.986 0.290
H -1.191 0.695 0.519
H 0.650 -0.614 -0.197
H 0.945 0.005 1.447
H 2.514 -1.808 1.839
H 2.187 -2.387 0.192
H 1.904 -3.459 1.585
C -0.229 2.566 -3.081
C -0.308 1.629 -1.864
O -0.531 2.175 -0.754
O -0.115 0.411 -2.090
H 0.820 2.818 -3.254
H -0.777 3.489 -2.900
H -0.603 2.067 -3.973

Transition state (Å), 61 kJ/mol above it:
C -0.321 -0.603 0.425
C -1.195 -0.107 1.430
O -2.394 -0.069 1.502
F -0.498 0.540 2.460
C 1.080 -0.922 0.794
O 1.165 -2.101 1.624
C 2.472 -2.308 2.073
H -0.812 -1.322 -0.222
H -0.342 0.590 -0.520
H 1.683 -1.107 -0.105
H 1.537 -0.093 1.343
H 2.830 -1.462 2.675
H 3.173 -2.450 1.240
H 2.475 -3.204 2.691
C -1.833 2.661 -2.687
C -1.246 1.360 -2.172
O -0.466 1.535 -1.140
O -1.504 0.292 -2.705
H -1.040 3.268 -3.124
H -2.260 3.222 -1.857
H -2.591 2.456 -3.438

Product (Å), at +51 kJ/mol:
C -0.956 -0.592 0.897
C -1.507 -0.091 2.092
O -2.643 -0.016 2.494
F -0.532 0.505 2.916
C 0.483 -0.918 0.793
O 0.819 -2.174 1.431
C 2.182 -2.445 1.287
H -1.638 -1.232 0.350
H -1.027 0.758 -0.095
H 0.775 -0.999 -0.261
H 1.094 -0.137 1.258
H 2.801 -1.666 1.753
H 2.473 -2.515 0.230
H 2.391 -3.396 1.774
C -0.697 2.687 -2.760
C -0.676 1.420 -1.931
O -1.059 1.636 -0.696
O -0.313 0.356 -2.393
H 0.189 3.273 -2.518
H -1.570 3.289 -2.519
H -0.680 2.436 -3.817

Bond lengths, start to saddle to product (Å; atoms in order): C1-H9 1.10, 1.52, 1.68; H9-O17 2.06, 1.14, 1.06


CN[C@@]1(F)CC[C@](O)(S)C1 → CNC1(F)CCC(=S)C1.O (loss of water)

Reactant (Å):
C 0.839 1.642 -2.340
N -0.136 1.440 -1.275
C -0.195 0.129 -0.754
F -0.532 -0.805 -1.785
C 1.111 -0.379 -0.148
C 0.639 -1.405 0.879
C -0.552 -0.701 1.518
O -0.003 0.257 2.400
S -1.727 -1.789 2.386
C -1.269 -0.034 0.332
H 0.762 2.669 -2.692
H 1.842 1.503 -1.943
H 0.701 0.965 -3.186
H -1.057 1.730 -1.575
H 1.614 0.448 0.349
H 1.762 -0.797 -0.912
H 0.296 -2.311 0.381
H 1.387 -1.666 1.623
H -0.731 0.734 2.806
H -0.873 -2.143 3.354
H -1.685 0.925 0.632
H -2.064 -0.667 -0.057

Transition state (Å), 167 kJ/mol above it:
C 0.855 1.889 -1.940
N -0.159 1.465 -0.976
C -0.236 0.064 -0.773
F -0.545 -0.600 -1.991
C 1.063 -0.557 -0.246
C 0.596 -1.659 0.702
C -0.631 -1.059 1.355
O -0.039 0.031 2.366
S -1.573 -1.958 2.561
C -1.332 -0.317 0.231
H 0.773 2.963 -2.083
H 1.845 1.679 -1.542
H 0.755 1.393 -2.908
H -1.068 1.811 -1.253
H 1.614 0.200 0.312
H 1.684 -0.913 -1.065
H 0.262 -2.538 0.149
H 1.332 -1.973 1.436
H -0.473 0.881 2.201
H -0.662 -0.576 3.111
H -1.911 0.536 0.585
H -2.022 -1.016 -0.237

Product (Å), at +22 kJ/mol:
C 0.616 1.478 -2.469
N -0.369 1.251 -1.417
C -0.339 -0.025 -0.820
F -0.600 -1.047 -1.788
C 0.976 -0.415 -0.158
C 0.583 -1.603 0.720
C -0.849 -1.341 1.119
O 0.439 0.640 3.035
S -1.674 -2.118 2.278
C -1.382 -0.215 0.269
H 0.469 2.477 -2.871
H 1.615 1.438 -2.040
H 0.554 0.752 -3.282
H -1.302 1.453 -1.749
H 1.311 0.418 0.460
H 1.741 -0.659 -0.891
H 0.590 -2.529 0.141
H 1.218 -1.747 1.590
H 0.453 1.323 3.706
H -0.128 -0.049 3.393
H -1.414 0.683 0.888
H -2.379 -0.420 -0.118

Changing bonds at start, saddle and product (Å; atoms numbered as listed): C7-O8 1.41, 1.60, 3.04; S9-H20 1.34, 1.75, 2.81; O8-H20 2.72, 1.14, 0.96


CN(S)C(O)=S → CN(S)C(=O)S ([1,3] hydrogen shift)

Reactant (Å):
C -1.076 -0.843 0.156
N -0.214 0.178 -0.443
S -0.945 1.265 -1.519
C 1.057 0.387 -0.023
O 1.463 -0.587 0.814
S 2.034 1.649 -0.419
H -1.734 -1.232 -0.614
H -1.681 -0.404 0.950
H -0.469 -1.643 0.560
H -1.045 2.315 -0.685
H 2.368 -0.346 1.047

Transition state (Å), 107 kJ/mol above it:
C -1.132 -0.859 0.174
N -0.251 0.173 -0.372
S -0.900 1.332 -1.422
C 1.032 0.245 0.019
O 1.535 -0.611 0.825
S 2.219 1.399 -0.421
H -1.712 -1.291 -0.637
H -1.807 -0.424 0.908
H -0.519 -1.621 0.645
H -1.290 2.223 -0.494
H 2.582 0.172 0.602

Product (Å), at -24 kJ/mol:
C -1.249 -0.872 0.135
N -0.252 0.088 -0.330
S -0.740 1.328 -1.359
C 1.024 0.025 0.186
O 1.378 -0.832 0.958
S 2.120 1.316 -0.397
H -1.827 -1.219 -0.718
H -1.919 -0.405 0.856
H -0.733 -1.702 0.604
H -1.164 2.213 -0.437
H 3.120 0.797 0.326

Changing bonds at start, saddle and product (Å; atoms numbered as listed): O5-H11 0.97, 1.33, 2.47; S6-H11 2.50, 1.64, 1.34